Calculated relative energies of isomers, kcal/mol (gas phase, no zero-point energy; best shapes found; machine-learned potential, ±0.6 kcal/mol)

isomer,energy
CC1=CC[C@@H]2CN[C@H]1O2,0
C=NC(=O)/C(C)=C\CC,9
C=NC1OCCC=C1C,14
C/N=C/C(C)=C\CC=O,15
C=N/C=C(\C)CCC=O,16
CN1[C@@H]2OCC=C[C@@]21C,32